Calculated reactions, lowest barriers found (gas phase, no zero-point energy; reactants and products apart; closed-shell steps only)

**C=C1C=NCC1=C**

| product | barrier (kJ/mol) | reaction energy (kJ/mol) | kind |
|---|---|---|---|
| C1=NCC2=C1CC2 | 233 ± 2 | 93 ± 2 | ring closure (ring of 4) |
| C=C1C=N[C@H]2C[C@@H]12 | 284 ± 9 | 34 ± 2 |  |
| C=C1[C]NCC1=C | 334 ± 2 | 141 ± 2 | [1,2] hydrogen shift |
| C=C1C=NC=C1C | 343 ± 3 | -16 ± 2 | [1,5] hydrogen shift |

**CC(=O)C1=CS1.CC1=CCO1**

| product | barrier (kJ/mol) | reaction energy (kJ/mol) | kind |
|---|---|---|---|
| CC1=C2S[C@H]2[C@@H]2CO[C@]2(C)O1 | 50 ± 3 | -198 ± 3 | [4+2] cycloaddition |
| C=C1OC[C@H]1[C@](C)(O)C1=CS1 | 94 ± 3 | -78 ± 3 | addition |
| C=C(O[C@H]1CO[C@@H]1C)C1=CS1 | 181 ± 3 | -40 ± 3 | addition |
| C/C(O)=C1\SC1CC1=CCO1 | 195 ± 3 | -177 ± 3 | addition |

**C=C(N)C(C)/C=C/C**

| product | barrier (kJ/mol) | reaction energy (kJ/mol) | kind |
|---|---|---|---|
| C[C@H]1C[C@@]2(N)[C@@H]1[C@@H]2C | 241 ± 2 | 65 ± 2 |  |
| C=C[C@H]1[C@H](C)[C@@]1(C)N | 255 ± 2 | 45 ± 2 |  |
| C[C@H]1C[C@]2(N)[C@H]1[C@@H]2C | 265 ± 9 | 81 ± 2 |  |
| C/C=C/C(C)C(C)=N | 275 ± 2 | -14 ± 2 | [1,3] hydrogen shift |
| C#CC.C/C=C(\C)N | 296 ± 2 | 152 ± 2 |  |
| C[C@H]1CC(=N)[C@@H](C)C1 | 298 ± 9 | -81 ± 2 |  |
| C#CN.C/C=C/CC | 333 ± 2 | 187 ± 2 |  |

**CO[C@H](N)[C@](C)(O)/C(N)=C\O**

| product | barrier (kJ/mol) | reaction energy (kJ/mol) | kind |
|---|---|---|---|
| CO[C@H](N)[C@](C)(O)C(=[NH2+])C[O-] | 261 ± 4 | 127 ± 3 | [1,2] hydrogen shift |
| CO[C@H](N)[C@](C)(O)/C([NH3+])=[C-]\O | 292 ± 3 | 266 ± 3 | [1,3] hydrogen shift |
| CO[C@H](N)[C@](C)(O)C(=N)CO | 302 ± 3 | 2 ± 3 | [1,3] hydrogen shift |
| C.COC(N)C(=O)/C(N)=C\O | 364 ± 3 | 21 ± 3 | loss of methane |
| CC(=O)/C(N)=C\O.COCN | 377 ± 3 | 34 ± 3 |  |

**CC1=NN(C)CCO1**

| product | barrier (kJ/mol) | reaction energy (kJ/mol) | kind |
|---|---|---|---|
| C/N=N/C(C)=O.C=C | 242 ± 3 | 125 ± 2 | retro-[4+2] cycloaddition |
| C=C1NN(C)CCO1 | 303 ± 2 | 91 ± 2 | [1,3] hydrogen shift |
| C=NCCOC(C)=N | 312 ± 3 | -23 ± 2 |  |
| C=CN(C)NC(C)=O | 328 ± 2 | 8 ± 2 |  |

**O=Cn1ncnc1F.S=C/C=C\C=S**

| product | barrier (kJ/mol) | reaction energy (kJ/mol) | kind |
|---|---|---|---|
| O=CN1N2C=N[C@]1(F)[C@@H](C=S)[C@H]2C=S | 146 ± 4 | 80 ± 4 | [4+2] cycloaddition |
| O=CN1C(F)=NCN1SC=C=CC=S | 246 ± 4 | 132 ± 4 | addition |

**C=C(PO)C(=O)C/C=C\C**

| product | barrier (kJ/mol) | reaction energy (kJ/mol) | kind |
|---|---|---|---|
| C=C[C@H]1C[C@]1(O)C(=C)PO | 184 ± 3 | 97 ± 3 |  |
| C/C=C\CC(=O)C1CP1O | 231 ± 9 | -45 ± 3 |  |
| C=C1P(O)C1(O)C/C=C\C | 246 ± 9 | 93 ± 3 |  |
| C=C(C=O)PO.C=CC=C | 282 ± 3 | 116 ± 3 | loss of butadiene |

**CC(Cl)C/N=C/CO**

| product | barrier (kJ/mol) | reaction energy (kJ/mol) | kind |
|---|---|---|---|
| C=CCl.C=NCCO | 270 ± 2 | 140 ± 2 |  |
| C=C/N=C/C(C)Cl.O | 394 ± 2 | 52 ± 2 | loss of water |